Isomers, calculated energies in kJ/mol (gas phase, no zero-point energy; best shapes found; machine-learned potential)

isomer,energy
CN1C(=C=O)C(=S)C(=O)C1O,0
C=N/C(=C\O)C(=S)C(=O)C=O,18 ± 4
C/N=C(\C=O)C(=S)C(=O)C=O,40 ± 4
C/N=C1/C(=S)C(=C=O)OC1O,46 ± 4
CN1C2O[S+]3C(=C2[O-])C13C=O,175 ± 4
C/N=C1/[C-]2[S+]3OC1OC23C=O,253 ± 4

isomer,energy
C=CC(C)=C=S,0
C=C1CCC1=S,10 ± 2
C=C1CC=C1S,38 ± 2
S=C1CC12CC2,126 ± 2
C1CC2=C1CS2,154 ± 2

isomer,energy
CN[C@@H]1OCNC[C@H]1S,0
C/N=C/C(S)CNCO,46 ± 3
C=NC[C@@H](S)[C@@H](O)NC,48 ± 3
C/N=C\C(S)CNCO,65 ± 3
CNCOC(C=S)NC,104 ± 3

isomer,energy
CCC1(O)CCN=C1N,0
CCC1=C(N)N(O)CC1,188 ± 3
CC[C@@H]1CCN2O[C@@]12N,191 ± 3
CCC(=C=N)CCNO,295 ± 3

isomer,energy
CC(C#CS)N=C=O,0
C/C=C\C(=S)OC#N,9 ± 2
CC=C=C(S)OC#N,114 ± 2

isomer,energy
CCCC(C)(C=O)C(=O)F,0
C[C@@]12C[C@@H](C[C@H]1O)O[C@H]2F,23 ± 3
C[C@@H]1C[C@](C)(C=O)[C@H](F)O1,23 ± 3
CC(=O)CC(C)(C=O)CF,46 ± 3
C[C@@H]1C[C@@](F)(C=O)[C@@H](C)O1,59 ± 3
C/C=C/[C@](C)(C=O)[C@@H](O)F,73 ± 3
C=CC[C@](C)(C=O)[C@@H](O)F,85 ± 3